Hydrogen transfer between molecules: 15 computed examples (gas phase, no zero-point energy; relative to the pair in contact; ±0.6 kcal/mol)

barrier in kcal/mol
- COC(=O)CN=C=N.[NH4+] → COC(=O)CNC#[NH+].N: 13.8
- N=C=NCC=O.[OH-] → N=C=NC[C-]=O.O: 4.3
- COCCN=C=N.[C-]#N → C#N.COCCN=C=[N-]: 0.4
- CC(=O)[O-].COC(=O)CN=C=N → CC(=O)O.COC(=O)CN=C=[N-]: 2.6
- O=C1C=CC(=O)N1.[O-]O → O=C1C=C=C([O-])N1.OO: 1.3
- CSCN=C=N.[Cl-] → CSCN=C=[N-].Cl: 24.5
- C=C[O-].N=C=NCCO → CC=O.[N-]=C=NCCO: 5.2
- CC(=O)CN=C=N.[C-]#N → C#N.C=C([O-])CN=C=N: 15.6
- C[S-].N=C=NCC1CO1 → CS.[N-]=C=NCC1CO1: 0.3
- CC(=O)[O-].CC1=CC(=O)NC1=O → CC(=O)O.CC1=CC([O-])=NC1=O: 0.3
- O=C1C=CC(=O)N1.O=N[O-] → O=C1C=CC([O-])=N1.O=NO: 2.7
- CS(=O)(=O)CN=C=N.[F-] → CS(=O)([O-])=CN=C=N.F: 17.6
- CC(=O)CCN=C=N.[NH4+] → CC(=O)CCN=C=[NH2+].N: 1.4
- N=C=NCc1cccs1.[NH4+] → N.[NH2+]=C=NCc1cccs1: 6.2
- CS(=O)(=O)CN=C=N.[F-] → C=S(=O)([O-])CN=C=N.F: 3.5